Addition, calculated reaction energy (electronic energies, gas phase; relative to separate molecules; closed-shell steps only; from a machine-learned potential, ±0.7 kcal/mol)

reaction energy in kcal/mol
C#CC(C)=O.FCOCS>>C=C(SCOCF)C(C)=O  -39
C=P.O=S(=O)(Cl)CS>>CPOS(=O)(Cl)=CS  8
C=CC(=C)C.O=S(=O)(Cl)CO>>C=CC(C)(C)OS(=O)(Cl)=CO  35
C/C=C/SCO.C=C/N=C(/C)Cl>>C=CN(C(=C)Cl)C(CC)SCO  -8
C=COC.NCS(=O)(=O)Cl>>COCCOS(=O)(Cl)=CN  34
NO.O=CCS(=O)(=O)Cl>>NOC(O)CS(=O)(=O)Cl  -18